Calculated reactions (gas phase, electronic energies; reactants and products apart; machine-learned potential)

reactant: CO[CH:4]=[CH2:3].N#CC[CH:1]=C=[CH2:2]
product: CO[CH2:4][CH2:3][CH:1](C#[CH:2])CC#N
bonds: broken C2–H5; formed C1–C3, H5–C4
barrier: 157 ± 3 kJ/mol
reaction energy: -90 ± 3 kJ/mol

reactant: CO[CH:4]=[CH2:3].N#CC[CH:1]=C=[CH2:2]
product: CO[CH:4]([CH2:2]C#[C:1]CC#N)[CH3:3]
bonds: broken C1–H5; formed C2–C4, H5–C3
barrier: 161 ± 3 kJ/mol
reaction energy: -96 ± 3 kJ/mol

reactant: C=C=C[CH2:1]C#[N:2].CO[CH:4]=[CH2:3]
product: C=C=C[CH:1]=C=[N:2][CH2:3][CH2:4]OC
bonds: broken C1–H5; formed N2–C3, H5–C4
barrier: 202 ± 3 kJ/mol
reaction energy: 28 ± 3 kJ/mol

reactant: C=[C:1]=C[CH:2](C)C.CO[CH:4]=[CH2:3]
product: C=[C:1](C=[C:2](C)C)[CH2:3][CH2:4]OC
bonds: broken C2–H5; formed C1–C3, H5–C4
barrier: 141 ± 2 kJ/mol
reaction energy: -147 ± 2 kJ/mol

reactant: CC(C)[CH:1]=C=[CH2:2].CO[CH:4]=[CH2:3]
product: CO[CH2:4][CH2:3][CH2:2]C#[C:1]C(C)C
bonds: broken C1–H5; formed C2–C3, H5–C4
barrier: 151 ± 2 kJ/mol
reaction energy: -96 ± 2 kJ/mol

reactant: CC(C)[CH:1]=C=[CH2:2].CO[CH:4]=[CH2:3]
product: CO[C@H:4]([C@H:1](C#[CH:2])C(C)C)[CH3:3]
bonds: broken C2–H5; formed C1–C4, H5–C3
barrier: 160 ± 2 kJ/mol
reaction energy: -84 ± 2 kJ/mol

reactant: C=[C:1]=C[CH:2](C)C.CO[CH:4]=[CH2:3]
product: C=[C:1](C=[C:2](C)C)[CH:4](OC)[CH3:3]
bonds: broken C2–H5; formed C1–C4, H5–C3
barrier: 164 ± 2 kJ/mol
reaction energy: -158 ± 2 kJ/mol

reactant: CO[CH:4]=[CH2:3].N#C[CH:1]=C=[CH2:2]
product: CO[C@@H:4]([C@@H:1](C#N)C#[CH:2])[CH3:3]
bonds: broken C2–H5; formed C1–C4, H5–C3
barrier: 149 ± 3 kJ/mol
reaction energy: -78 ± 3 kJ/mol

reactant: C=[C:1]=C[OH:2].CO[CH:4]=[CH2:3]
product: C=[C:1](C=[O:2])[CH:4](OC)[CH3:3]
bonds: broken O2–H5; formed C1–C4, H5–C3
barrier: 104 ± 1 kJ/mol
reaction energy: -208 ± 1 kJ/mol

reactant: C=C[O:3][CH3:4].C=[C:1]=C[OH:2]
product: C=C[OH:3].C=[C:1](C=[O:2])[CH3:4]
bonds: broken O2–H5, O3–C4; formed C1–C4, H5–O3
barrier: 273 ± 1 kJ/mol
reaction energy: -161 ± 1 kJ/mol